Easiest reactions found, calculated (gas phase, electronic energies; reactants and products apart; closed-shell steps only; machine-learned potential)

CO/C=C/N=S.FC(Cl)=C1CC1
→ CO[C@@H]1C=NSC2(CC2)[C@]1(F)Cl: energy change -2.87 ± 0.09 eV   activation energy 0.34 ± 0.09 eV  ([4+2] cycloaddition)
→ CO[C@@H]1C=NSC2(CC2)[C@@]1(F)Cl: energy change -2.80 ± 0.09 eV   activation energy 0.35 ± 0.09 eV  ([4+2] cycloaddition)
→ CO[C@@H](/C=N\S)[C@@H]1C/C1=C(\F)Cl: energy change -1.35 ± 0.09 eV   activation energy 1.54 ± 0.09 eV  (addition)
→ COC/C=N\SC1C/C1=C(\F)Cl: energy change -1.31 ± 0.09 eV   activation energy 1.88 ± 0.09 eV  (addition)

CC1(C)O[C@@H](O)[C@]1(C)CN
→ CC(C)(O)C(C)(C=O)CN: energy change -0.40 ± 0.03 eV   activation energy 1.85 ± 0.03 eV

C=NC(N)([SiH3])C(C)=S
→ C#N.C/C(S)=C(/N)[SiH3]: energy change +0.06 ± 0.02 eV   activation energy 1.30 ± 0.02 eV  (loss of hydrogen cyanide)
→ C#N.C/C([S-])=C(/[NH3+])[SiH3]: energy change +0.59 ± 0.03 eV   activation energy 1.74 ± 0.03 eV  (loss of hydrogen cyanide)
→ C=C1SCNC1(N)[SiH3]: energy change -0.41 ± 0.02 eV   activation energy 1.77 ± 0.02 eV
→ C=NC(N)([SiH3])C(=C)S: energy change +0.32 ± 0.02 eV   activation energy 2.73 ± 0.03 eV  ([1,3] hydrogen shift)
→ C/N=C(\N)[SiH3].C=C=S: energy change +0.90 ± 0.02 eV   activation energy 2.81 ± 0.03 eV

C1=NOC[C@@H]2O[C@H]12
→ C=CO/C=C\N=O: energy change +0.64 ± 0.02 eV   activation energy 2.17 ± 0.02 eV
→ N=C[C@H]1O[C@H]1C=O: energy change -1.19 ± 0.02 eV   activation energy 2.40 ± 0.09 eV
→ O=CC1C=NOC1: energy change -1.04 ± 0.02 eV   activation energy 2.63 ± 0.09 eV
→ [C]1NOC[C@@H]2O[C@H]12: energy change +1.44 ± 0.02 eV   activation energy 3.42 ± 0.02 eV  ([1,2] hydrogen shift)

C=C1CC=CP1.CC1C=C(Cl)N1
→ C[C@@H]1N=C(Cl)[C@H]1[C@]1(C)CC=CP1: energy change -1.65 ± 0.04 eV   activation energy 1.11 ± 0.04 eV  (addition)
→ C=C1C[C@@H]([C@H]2C(Cl)=N[C@@H]2C)CP1: energy change -1.60 ± 0.04 eV   activation energy 1.15 ± 0.04 eV  (addition)
→ C=C1CC[C@@H]([C@H]2C(Cl)=N[C@@H]2C)P1: energy change -1.55 ± 0.04 eV   activation energy 1.15 ± 0.04 eV  (addition)
→ C[C@@H]1N=C(Cl)[C@@H]1C[C@H]1CC=CP1: energy change -1.53 ± 0.04 eV   activation energy 1.31 ± 0.04 eV  (addition)
→ C=C1C[C@@H]([C@@H]2C(Cl)=N[C@@H]2C)CP1: energy change -1.52 ± 0.04 eV   activation energy 1.44 ± 0.04 eV  (addition)
→ C=C1CC[C@@H]([C@H]2C(Cl)=N[C@H]2C)P1: energy change -1.50 ± 0.04 eV   activation energy 1.51 ± 0.04 eV  (addition)
→ CC1=C[C@@](Cl)([C@@]2(C)CC=CP2)N1: energy change -1.32 ± 0.04 eV   activation energy 1.80 ± 0.04 eV  (addition)

CC[C@@]1(F)CO[C@@]1(C)CC
→ C/C=C(\C)C(F)(CC)CO: energy change -0.25 ± 0.03 eV   activation energy 2.69 ± 0.03 eV
→ C=C(CC)C(F)(CC)CO: energy change -0.08 ± 0.03 eV   activation energy 2.70 ± 0.03 eV
→ C=C(F)CC.CCC(C)=O: energy change +0.10 ± 0.03 eV   activation energy 3.10 ± 0.03 eV  (retro-[2+2] cycloaddition)

C#C/C=C/C=C.NSN1C=CC1
→ C=C[C@@H]1C=C=C[C@H]2[C@@H]1CN2SN: energy change -0.99 ± 0.04 eV   activation energy 1.28 ± 0.04 eV  ([4+2] cycloaddition)

F[C@@H]1[C@@H]2BCSN12
→ FC1C2C[S+]3[BH-]2N13: energy change -0.66 ± 0.02 eV   activation energy 2.21 ± 0.02 eV
→ FC1=[N+]2SC[BH-]2C1: energy change +0.22 ± 0.02 eV   activation energy 2.21 ± 0.02 eV
→ F[C@@H]1[C@@H]2CBSN12: energy change -0.97 ± 0.02 eV   activation energy 2.56 ± 0.02 eV
→ FC1=CBCSN1: energy change -1.21 ± 0.02 eV   activation energy 3.32 ± 0.02 eV